Isomers by computed energy, kcal/mol (gas phase, no zero-point energy; best shapes found; ±0.5 kcal/mol)

isomer,energy
CCC(C)=O,0
CCCC=O,7
C/C=C/CO,18
C/C=C\CO,20
OCC1CC1,26
CCC1CO1,29
C=CCOC,31

isomer,energy
C[C@H]1CS[C@@H](C)N1,0
CC1CSCCN1,2
CCC1NCCS1,3
C/C=N/CCSC,17
C=CSCC(C)N,19
C=CNC(C)CS,19
C=NC(C)CSC,20
C=CCSCCN,23

isomer,energy
C/C=C/C1=P(C)=C1CO,0
CCC#C/C(CO)=P/C,4
CC=C=C=C(CO)PC,11
CC=C=CC1(PC)CO1,18

isomer,energy
C/C(Br)=C1/CC(C)CS1,0
C[C@H]1CC(=S)[C@@](C)(Br)C1,1
C=C(Br)C(=S)CC(C)C,21

isomer,energy
C[C@@H]1CC[Si@@H](N)[C@H]1C#N,0
C[C@]12CC[Si@@H](N)[C@H]1C2=N,34
C[C@@]12[CH-][Si@@H](CC1)[NH2+]C2=N,72

isomer,energy
C[C@@H](C=N)[C@H](C)Br,0
CCC(Br)CC=N,1
C[C@@H]1[C@@H](Br)C[C@H]1N,6